Easiest reactions found, calculated (gas phase, no zero-point energy; relative to separate molecules; products apart, ions in contact; closed-shell steps only)

**COC1=N[C@H]2C=N[C@@]12C**
  COc1nccnc1C   activation energy 36.9 ± 2.1 kcal/mol, ΔE = -61.8 ± 0.6 kcal/mol
  CC1=NC=C1.COC#N   activation energy 60.5 ± 0.7 kcal/mol, ΔE = 44.5 ± 0.6 kcal/mol

**NN1CCC(=C=S)C(=O)SS1**
  C=CN(N)SSC(=O)C#CS   activation energy 76.2 ± 0.8 kcal/mol, ΔE = 31.1 ± 0.8 kcal/mol
  C=CN(N)SSC(O)=C=C=S   activation energy 80.7 ± 0.8 kcal/mol, ΔE = 32.2 ± 0.8 kcal/mol

**C=C1C/C(=C(/C)N)NS1**
  CC(=N)[C@]12C[C@@]1(C)SN2   activation energy 51.5 ± 0.6 kcal/mol, ΔE = 21.3 ± 0.6 kcal/mol
  C=C1C[C@H]2N(S1)[C@@]2(C)N   activation energy 65.8 ± 0.6 kcal/mol, ΔE = 8.5 ± 0.6 kcal/mol

**CCC(O)(O)C(=N)OC**
  CCC(=O)C(=N)OC.O   activation energy 44.2 ± 0.6 kcal/mol, ΔE = 7.6 ± 0.6 kcal/mol
  CCC(O)(O)C(=O)NC   activation energy 57.7 ± 0.6 kcal/mol, ΔE = -20.2 ± 0.6 kcal/mol
  CCC(O)(O)C#N.CO   activation energy 65.2 ± 0.6 kcal/mol, ΔE = 17.8 ± 0.6 kcal/mol

**O=CC1C=COC(=S)C1**
  C=C=S.O=C/C=C/C=O   activation energy 62.7 ± 0.7 kcal/mol, ΔE = 35.8 ± 0.6 kcal/mol
  O=CC1=CC=[O+]C([S-])C1   activation energy 62.9 ± 0.6 kcal/mol, ΔE = 35.7 ± 2.1 kcal/mol
  O=CCC(C=O)C=C=S   activation energy 66.5 ± 0.6 kcal/mol, ΔE = 14.3 ± 0.6 kcal/mol
  C=C1O/C=C\C=C\OS1   activation energy 71.9 ± 0.7 kcal/mol, ΔE = 59.3 ± 0.6 kcal/mol
  C=C(S)O/C=C\C=C=O   activation energy 73.0 ± 0.9 kcal/mol, ΔE = 26.4 ± 0.6 kcal/mol
  C=O.S=c1cccco1   activation energy 74.7 ± 0.7 kcal/mol, ΔE = 15.9 ± 0.6 kcal/mol

**CO[C@](C)([SiH3])O[C@@H]1CO1**
  COC(C)[SiH2]OCC=O   activation energy 28.5 ± 0.6 kcal/mol, ΔE = -47.0 ± 0.6 kcal/mol
  COC(C)([SiH3])OCC=O   activation energy 53.5 ± 0.7 kcal/mol, ΔE = -14.9 ± 0.6 kcal/mol
  COC(C)=[SiH2].O=CCO   activation energy 55.4 ± 0.7 kcal/mol, ΔE = 21.0 ± 0.6 kcal/mol
  COC(C)=[SiH2].OC1CO1   activation energy 64.9 ± 0.6 kcal/mol, ΔE = 39.3 ± 0.6 kcal/mol

**C=CC(N)NO.CN(C)C1=CC1**
  CN(C)C1(C/C=C(\N)NO)CC1   activation energy 24.8 ± 0.9 kcal/mol, ΔE = -50.3 ± 0.8 kcal/mol

**OC(F)=C=NCC1CS1**
  C=CCSC(O)(F)C#N   activation energy 32.1 ± 0.8 kcal/mol, ΔE = -31.7 ± 0.6 kcal/mol
  O=C(F)/C=N/CC1CS1   activation energy 35.7 ± 0.6 kcal/mol, ΔE = -40.5 ± 0.6 kcal/mol
  C=CC[S-].N#CC(=[OH+])F   activation energy 36.4 ± 2.2 kcal/mol, ΔE = 29.9 ± 2.1 kcal/mol
  C=C1CS1.N#CC(O)F   activation energy 43.4 ± 0.7 kcal/mol, ΔE = -6.6 ± 0.7 kcal/mol
  F.O=C=C=NCC1CS1   activation energy 54.5 ± 0.7 kcal/mol, ΔE = 12.2 ± 0.7 kcal/mol
  C=C(S)CN=C=C(O)F   activation energy 59.4 ± 2.1 kcal/mol, ΔE = 2.9 ± 0.6 kcal/mol
  OC(F)=C=NC/C=C/S   activation energy 60.0 ± 2.1 kcal/mol, ΔE = 4.7 ± 0.6 kcal/mol

**C=CC1=C(O)CCC1**
  C/C=C1/CCCC1=O   activation energy 25.3 ± 0.3 kcal/mol, ΔE = -8.9 ± 0.3 kcal/mol
  C/C=C1\CCCC1=O   activation energy 59.2 ± 0.3 kcal/mol, ΔE = -10.4 ± 0.3 kcal/mol
  C/C=C1/CCC=C1O   activation energy 76.3 ± 0.4 kcal/mol, ΔE = 1.6 ± 0.3 kcal/mol
  C=CC(=C=O)CCC   activation energy 84.3 ± 0.3 kcal/mol, ΔE = 12.8 ± 0.3 kcal/mol

**CC/C(F)=C(\F)SC**
  CC[C@]1(F)S[C@]1(C)F   activation energy 67.0 ± 2.1 kcal/mol, ΔE = -11.1 ± 0.6 kcal/mol
  CC=C=C(F)SC.F   activation energy 79.3 ± 0.6 kcal/mol, ΔE = 25.1 ± 0.6 kcal/mol

**N#C[C@]1(F)OC2=CC[C@H]21**
  C=CC1=CC(F)(C#N)O1   activation energy 22.9 ± 0.6 kcal/mol, ΔE = -39.8 ± 0.6 kcal/mol
  N#C/C(F)=C/CC=C=O   activation energy 25.7 ± 0.7 kcal/mol, ΔE = -57.6 ± 0.6 kcal/mol

**C[C@]1(N)CO[C@]1(C)F**
  C=C(C)N.CC(=O)F   activation energy 61.0 ± 0.6 kcal/mol, ΔE = -7.4 ± 0.6 kcal/mol
  C/C(N)=C(/C)F.C=O   activation energy 68.2 ± 0.6 kcal/mol, ΔE = 21.0 ± 0.6 kcal/mol
  C=C(F)C(C)(N)CO   activation energy 70.2 ± 0.6 kcal/mol, ΔE = 2.1 ± 0.6 kcal/mol
  CC(=N)COC(C)F   activation energy 91.3 ± 0.6 kcal/mol, ΔE = -3.7 ± 0.6 kcal/mol
  COC(C)(F)C(C)=N   activation energy 91.6 ± 0.6 kcal/mol, ΔE = -1.9 ± 0.6 kcal/mol